Isomers, calculated energies in kcal/mol (gas phase, electronic energies; best shapes found; from a machine-learned potential)

N#CC1(CCl)NCS1 < N=C=C(CCl)NC=S < C=[NH+]C([S-])(C#N)CCl < N#C/C(CCl)=[NH+]\C[S-]
0.0, 6.2 ± 0.6, 15.9 ± 0.6, 22.2 ± 0.6

FC(C[SiH3])Cc1ccccc1 < F[C@H]1C[SiH2][C@@H]2C=CCC(=C2)C1 < F[C@H]1C[SiH2][C@H]2C=CCC(=C2)C1 < FC(C=C1C=CCC=C1)C[SiH3]
0.0, 28.2 ± 0.8, 28.8 ± 0.8, 29.0 ± 0.8

BSc1ccsc1F < FC(=S)C1=[S+][BH-]=CC1 < FBC1CC([S-])=C=[S+]1 < FC1=C2CC(BS2)S1
0.0, 18.8 ± 2.1, 20.0 ± 0.6, 30.9 ± 0.6

FC1CCCC1 < C=CCC(C)F < C[C@@H]1C[C@H](F)C1 < C[C@@H]1C[C@@H](F)C1 < C[C@H]1C[C@@H]1CF
0.0, 14.8 ± 0.4, 17.9 ± 0.4, 18.8 ± 0.4, 22.9 ± 0.4

CC1CCN(C)C1=C=O < CC1CC=[N+](C)/C1=C/[O-] < C=NCCC(C)C=C=O < C=CC(C)C(=C=O)NC < C=CCCN(C)C=C=O < C=NCCC(C)C#CO
0.0, 3.2 ± 0.7, 3.5 ± 0.6, 12.4 ± 0.7, 20.1 ± 0.6, 32.0 ± 0.6

C#CC(C)F < CC=C=CF < C=C1CC1F < CC1C=C1F
0.0, 2.1 ± 0.3, 8.6 ± 0.3, 24.1 ± 0.3